Isomers by computed energy, kcal/mol (electronic energies, gas phase; best shapes found; ±0.7 kcal/mol)

C[C@H]1CC(F)(F)CC[C@H]1Cl < C[C@H]1CC(F)(F)CC[C@@H]1Cl < CC(C)(Cl)/C=C/CC(F)F < C=C(C)C(Cl)CCC(F)F
0.0, 0.7, 26.3, 27.0

C=C(CN)CC([O-])N(C)C < C=C([CH-]N)CC(O)N(C)C < CN(C)C1C[C-](CN)CO1 < C=C(CN)C[C-](O)N(C)C < C=[C-]CC(OCN)N(C)C
0.0, 16.7, 29.6, 40.5, 43.6